[R]C1=CC(=O)OC1=O with methylborane (addition): computed barriers against R (electronic energies, gas phase; relative to separate molecules; lowest routes found; ±0.8 kcal/mol)

R = cyclopropyl: BC.O=C1C=C(C2CC2)C(=O)O1 → CBC1(C2CC2)CC(=O)OC1=O

| R | barrier (kcal/mol) | reaction energy (kcal/mol) |
|---|---|---|
| hydroxymethyl | 1 | -32 |
| cyclopropyl | 3 | -29 |
| H | 0 | -35 |
| nitro | 2 | -44 |
| fluoromethyl | 1 | -33 |
| ethynyl | 3 | -32 |
| mercapto | 8 | -26 |